Isomers by computed energy, kJ/mol (gas phase, electronic energies; best shapes found; from a machine-learned potential)

| isomer | energy |
|---|---|
| CC1=C(N)CN1C | 0 |
| CC(=C=N)N(C)C | 11 ± 2 |
| C=[N+](C)[C-](C)C=N | 39 ± 2 |

| isomer | energy |
|---|---|
| C[C@@](N)(C=N)[C@H](Cl)CCO | 0 |
| C[C@@]1(N)CNOCC[C@H]1Cl | 99 ± 3 |
| CC(=N)CNOCCCCl | 149 ± 3 |
| CNOCCC(Cl)C(C)=N | 157 ± 3 |

| isomer | energy |
|---|---|
| O=CCCC(F)Br | 0 |
| C[C@H](C=O)[C@@H](F)Br | 10 ± 2 |
| O[C@@H]1C[C@H](Br)[C@H]1F | 50 ± 2 |
| OC(/C=C\Br)CF | 54 ± 2 |
| O[C@@H]1C[C@H]1[C@@H](F)Br | 80 ± 2 |

| isomer | energy |
|---|---|
| C[C@@H](C=O)[C@H](F)C=O | 0 |
| CO[C@@H]1OC=C[C@@H]1F | 55 ± 2 |
| COC/C(F)=C\C=O | 77 ± 2 |
| CO/C=C\C(F)C=O | 84 ± 2 |
| CO/C=C(\F)CC=O | 85 ± 2 |
| CO[C@H]1[C@@H](F)[C@H]1C=O | 132 ± 3 |

| isomer | energy |
|---|---|
| CC(=O)O[C@@H](C)[C@H](C)O | 0 |
| C[C@@H]1OC(C)(O)O[C@H]1C | 21 ± 2 |
| C[C@H]1O[C@@H](C)[C@@](C)(O)O1 | 34 ± 2 |
| CC(=O)[C@H](C)O[C@H](C)O | 61 ± 2 |
| C[C@@H]1OO[C@@H](C)[C@H](C)O1 | 289 ± 2 |
| C/C=C(\C)OC(C)OO | 363 ± 2 |

| isomer | energy |
|---|---|
| C/C(C#C/C=N\O)=C/N | 0 |
| CC(=C=C/C=N\O)C=N | 10 ± 3 |
| CC(=C=C=CN[O-])C=[NH2+] | 28 ± 3 |
| CC(=C=C/C=N\[O-])C=[NH2+] | 151 ± 9 |